C=CCCC(=O)OC(C)=O with 13 partners: lowest computed barriers found (electronic energies, gas phase; reactants and products apart; ±0.6 kcal/mol)

- hydrogen fluoride → CC(=O)OC(=O)CCC(C)F (barrier 42 kcal/mol, reaction energy -18 kcal/mol)
- formonitrile oxide → C=CCCC(=O)O/N=C\OC(C)=O (barrier 27 kcal/mol, reaction energy -32 kcal/mol)
- dimethylborane → C=CCCC=O.CB(C)OC(C)=O (barrier 14 kcal/mol, reaction energy -32 kcal/mol)
- methanethiol → C=CCCC(=O)OC(C)(O)SC (barrier 44 kcal/mol, reaction energy -8 kcal/mol)
- performic acid → CC(=O)OC(=O)CCC1CO1.O=CO (barrier 16 kcal/mol, reaction energy -50 kcal/mol)
- ethanol → C=CCCC(=O)OCC.CC(=O)O (barrier 13 kcal/mol, reaction energy -16 kcal/mol)
- methyl vinyl ether → COC(C)C/C=C/CC(=O)OC(C)=O (barrier 40 kcal/mol, reaction energy -23 kcal/mol)
- silane → C=CCCC(=O)OC(C)O[SiH3] (barrier 42 kcal/mol, reaction energy -38 kcal/mol)
- furan → C=CCCC(=O)O[C@]1(C)O[C@@H]2C=C[C@H]1O2 (barrier 37 kcal/mol, reaction energy 10 kcal/mol)
- phosphaethene → CPC/C=C/CC(=O)OC(C)=O (barrier 19 kcal/mol, reaction energy -30 kcal/mol)
- formic acid → CC(=O)OC(=O)CCC(C)OC=O (barrier 34 kcal/mol, reaction energy -18 kcal/mol)
- 1,3-butadiene → C=CCCC1(OC(C)=O)CC=CCO1 (barrier 29 kcal/mol, reaction energy -17 kcal/mol)
- cyclopentadiene → C=CCCC(=O)OC(C)(O)C1C=CC=C1 (barrier 36 kcal/mol, reaction energy -11 kcal/mol)